Calculated barriers (gas phase, electronic energies; relative to separate molecules; closed-shell steps only)

Reactions of C=C1OC2CN12.COC1C=NC1

| product | barrier (kJ/mol) | kind |
|---|---|---|
| CO[C@H]1C=N[C@@H]1C[C@@H]1O[C@@H]2CN21 | 159 ± 4 | addition |
| CO[C@H]1C=N[C@@H]1[C@]1(C)O[C@H]2CN21 | 174 ± 4 | addition |
| COC1=CN(C[C@H]2O[C@H]3CN23)C1 | 187 ± 4 | addition |

* * *

Reactions of CC(=C=S)O[C@H]1CO[C@@H]2C[C@@H]21

| product | barrier (kJ/mol) | kind |
|---|---|---|
| C1=C2CC2OC1.CC(=O)C=S | 259 ± 4 |  |
| CC(=C=S)OC1C=C(C)OC1 | 289 ± 9 |  |

* * *

Reactions of C=C/C=C/OC.OCOC(F)(F)F

| product | barrier (kJ/mol) | kind |
|---|---|---|
| C/C=C\C(OC)OCOC(F)(F)F | 182 ± 4 | addition |
| COC/C=C\CC(O)OC(F)(F)F | 265 ± 9 | addition |

* * *

Reactions of C=C(CNN)[SiH2]C=O

| product | barrier (kJ/mol) | kind |
|---|---|---|
| C=C(/C=N/N)[SiH2]CO | 192 ± 2 |  |
| C=C1CNN[SiH2]1.C=O | 216 ± 2 | loss of formaldehyde |
| NN/C=C1/COC[SiH2]1 | 266 ± 2 |  |
| C=C[SiH2]C=O.C=NN | 357 ± 9 |  |

* * *

Reactions of COC(=S)CF

| product | barrier (kJ/mol) | kind |
|---|---|---|
| CSC(=O)CF | 208 ± 2 | [1,3] shift of a group |
| CO/C(S)=C\F | 255 ± 2 | [1,3] hydrogen shift |
| COC1(F)CS1 | 297 ± 2 |  |
| C=O.FCC=S | 325 ± 2 | loss of formaldehyde |
| C=C(OC)SF | 325 ± 9 | [1,3] shift of a group |
| CF.O=C1CS1 | 330 ± 2 | loss of fluoromethane |
| CO.FC=C=S | 340 ± 2 | loss of methanol |
| COCC(F)=S | 386 ± 2 |  |

* * *

Reactions of C[C@H]1C[C@](O)(S)[C@H](N)N1N

| product | barrier (kJ/mol) | kind |
|---|---|---|
| C[C@H]1CC(=S)[C@H](N)N1N.O | 163 ± 3 | loss of water |
| C[C@H]1CC(=O)[C@H](N)N1N.S | 201 ± 3 | loss of hydrogen sulfide |
| CC(CC(O)=S)N(N)CN | 271 ± 3 |  |
| CC(C)N(N)C(N)C(O)=S | 289 ± 3 |  |
| C[C@H]1C=C(S)[C@H](N)N1N.O | 302 ± 3 | loss of water |
| CC(C)N(N)C(N)C(=O)S | 363 ± 3 |  |
| C[C@@H](C[C@H](O)S)N(N)C=N | 364 ± 3 |  |